[1,3] hydrogen shift: 6 computed examples (electronic energies, gas phase; closed-shell steps only; ±0.6 kcal/mol)

(reaction energy; kcal/mol)
C=C1C(=O)CNC1=O>>C=C1C(=O)CN=C1O  +10.0
C=N[SiH2]PC(C)=C=CC>>C=N[SiH2]/P=C(C)\C=C\C  -12.6
C[C@H]([SiH3])[C@@H](F)/N=C/ON(C)C>>C[C@H]([SiH3])[C@@H](F)/N=[C-]/O[NH+](C)C  +51.5
C/C=C(/F)C(=O)C(C)CO[SiH3]>>C/C=C(F)\C(O)=C(/C)CO[SiH3]  +9.2
CCC(=O)C(C)(Cl)OC>>C/C=C(\O)C(C)(Cl)OC  +9.8
CCC1=CCSS1>>C/C=C1/CCSS1  -0.9